Computed reactions and barriers (gas phase, electronic energies; relative to the pair in contact; products in contact; from a machine-learned potential, ±0.5 kcal/mol)

N#CC[NH2:1].[NH4+:2] → N#CC[NH3+:1].[NH3:2] (hydrogen transfer between molecules): broken N2-H3; formed N1-H3; activation energy 1 kcal/mol   reaction energy -1 kcal/mol

N[CH2:1][C:2]#[N:3].[NH4+:4] → [C-:2]#[NH+:3].[NH2+]=[CH2:1].[NH3:4] (loss of ammonia): broken C1-C2, N4-H5; formed N3-H5; activation energy 25 kcal/mol   reaction energy 15 kcal/mol